Calculated reaction energies (gas phase, electronic energies; reactants and products apart; closed-shell steps only; machine-learned potential)

reaction, reaction energy (eV)
CO[SiH2]C1(C(=O)F)OC=C1Cl -> CO[SiH2]/C(C(=O)F)=C(/Cl)C=O | -1.35 ± 0.03
CO[SiH2]C1(C(=O)F)OC=C1Cl -> CO[SiH2]/C(C(=O)F)=C(\Cl)C=O | -1.18 ± 0.03
CO[SiH2]C1(C(=O)F)OC=C1Cl -> CO[SiH-][C@@]1(C(=O)F)[O+]=C[C@@H]1Cl | 2.21 ± 0.09
CC/C(N)=C/C(O)OC(C)C -> CC(C)=O.CCC(N)/C=C/O | 0.58 ± 0.03
CC/C(N)=C/C(O)OC(C)C -> C=CC.CC/C(N)=C/C(O)O | 0.77 ± 0.03
CC/C(N)=C/C(O)OC(C)C -> CC.CC(C)OC(O)C=C=N | 1.34 ± 0.03
CN[O+]1[BH2-]C1CN -> CNOBCCN | -2.12 ± 0.02
CN[O+]1[BH2-]C1CN -> BONC.C=CN | -0.88 ± 0.02
C=CN=C=O.CC(=S)/N=C/Br -> C=CN1C(=O)SC(C)=NC1Br | -1.50 ± 0.03
C[C@@H]1CS[C@@](C)(N)O1 -> CC(=N)OC(C)CS | 0.23 ± 0.02
C[C@@H]1CS[C@@](C)(N)O1 -> C=C(N)SCC(C)O | 0.68 ± 0.02
C[C@@H]1CS[C@@](C)(N)O1 -> CC(=N)SCC(C)O | 0.40 ± 0.02
C[C@@H]1CS[C@@](C)(N)O1 -> C=CCSC(C)(N)O | 0.77 ± 0.02
C[C@@H]1CS[C@@](C)(N)O1 -> C=C(N)OC(C)CS | 0.89 ± 0.02
C[C@@H]1CS[C@@](C)(N)O1 -> C=C1OC(C)CS1.N | 0.85 ± 0.02
CNC(=S)CCl -> C/N=C(/S)CCl | 0.77 ± 0.02
CNC(=S)CCl -> CN/C(S)=C\Cl | 0.87 ± 0.02
CNC(=S)CCl -> CSC(=N)CCl | 0.33 ± 0.02
CNC(=S)CCl -> C/N=C(\S)CCl | 0.57 ± 0.02
CNC(=S)CCl -> CCl.CN=C=S | 0.77 ± 0.02
CNC(=S)CCl -> ClCC1=NCS1.[H][H] | 2.05 ± 0.02
CC[C@@]1(N)SC[C@]1(S)OC -> C/C=C(\N)C(S)(CS)OC | 0.15 ± 0.03
CC[C@@]1(N)SC[C@]1(S)OC -> CCC1(N)SCC1=S.CO | 0.51 ± 0.03
CN=C=C1CCCC=N1 -> C/N=C/C1=NC=CCC1 | -0.61 ± 0.03
CN=C=C1CCCC=N1 -> C/N=C\C1=NC=CCC1 | -0.25 ± 0.03
CN=C=C1CCCC=N1 -> C[N+]#CC1=CCCC[N-]1 | 1.70 ± 0.03
CN=C=C1CCCC=N1 -> C/N=C1/C2CCC=CN12 | 0.65 ± 0.03